Easiest reactions found, calculated (gas phase, electronic energies; reactants and products apart; ±0.8 kcal/mol)

reaction, barrier, reaction energy (kcal/mol)
C=C(C)C#N.C=[N+]=[N-]>>CC1(C#N)CCN=N1  12  -34
C=C(C)C#N.C=[N+]=[N-]>>CC1(C#N)CN=NC1  15  -34
C=C(C)C#N.C=[N+]=[N-]>>C=C(C)C1=NCN=N1  22  -28
C=C(C)C#N.C=[N+]=[N-]>>C=C(C)C1=NC1.N#N  27  -34
C=C(C)C#N.C=[N+]=[N-]>>C=NN1N=C1C(=C)C  42  +35
C#CC(=C)C.c1ccncc1>>C=C(C)C1=C[C@H]2C=C[C@@H]1C=N2  34  -15
C#CC(=C)C.c1ccncc1>>CC1=C=C[C@H]2N=CC=C[C@H]2C1  42  +14
C#CC(=C)C.c1ccncc1>>CC1=C=C[C@H]2C=NC=C[C@H]2C1  43  +15
C#CC(=C)C.c1ccncc1>>CC1=C=C[C@H]2C=CC=N[C@H]2C1  43  +13
C#CC(=C)C.c1ccncc1>>C#CC(=C)CC1C=CC=CN1  44  +8
C#CC(=C)C.c1ccncc1>>C=C(C)C1=CC2C=CN1C=C2  45  +6
C#CC(=C)C.c1ccncc1>>C#CC1(C)CN2C=CC1C=C2  47  +18
C#CC(=C)C.c1ccncc1>>C#CC(=C)CC1CC=CC=N1  49  +9
C#CC(=C)C.c1ccncc1>>CC1=C=CC2C=CC=CN2C1  50  +18
C#CC(=C)C.c1ccncc1>>CC(C)=C=Cc1cccnc1  56  -30